Isomers by computed energy, kJ/mol (gas phase, no zero-point energy; best shapes found; ±2 kJ/mol)

isomer,energy
COC(=O)c1cccn2nnnc12,0
COC(=O)c1cccnc1N=[N+]=[N-],16
COC(=O)[C@@]12C3=NC=C[C@@H]1N=NN32,340

isomer,energy
C=CC(F)N[SiH2]O,0
C[C@@H]1[SiH2]ON[C@H]1F,206
C=CC(F)NO[SiH3],301

isomer,energy
COCc1ncccc1C(N)=O,0
COCc1ncccc1C(=N)O,56
CO/C=c1/nccc/c1=C(\N)O,155

isomer,energy
[SiH3]c1cccnc1,0
[SiH2]=C1C=CCN=C1,179
C1=NC2[SiH2]C2=CC1,226
[SiH3]C1C=C=CN=C1,309

isomer,energy
C=C(CC)c1cccnc1COC,0
C=CC(C)c1cccnc1COC,6
COCc1ncccc1C1CCC1,21
CCC/C=c1\cccn\c1=C\OC,77

isomer,energy
C=C(C)CCC#N,0
C=C1CCC(=N)C1,13
C=C1CC=C(N)C1,19
C[C@@]12CC(=N)[C@@H]1C2,117
C=C1C[C@@]2(N)C[C@@H]12,158